Isomers, calculated energies in kcal/mol (gas phase, no zero-point energy; best shapes found; from a machine-learned potential)

| isomer | energy |
|---|---|
| C=C(CO)C(=O)C(C)F | 0.0 |
| C=C(CO)[C@@H]1O[C@]1(C)F | 16.8 ± 0.6 |
| C=C([CH-]/[O+]=C(\C)F)CO | 62.8 ± 2.1 |

| isomer | energy |
|---|---|
| FC(F)(F)c1ccc(N2CCN=N2)cc1 | 0.0 |
| [N-]=[N+]=NCCc1ccc(C(F)(F)F)cc1 | 3.8 ± 1.1 |
| N=N/N=C\Cc1ccc(C(F)(F)F)cc1 | 17.1 ± 1.1 |
| FC(F)(F)C1=C[C@@H]2N3N=NCC[C@@]23C=C1 | 47.2 ± 1.1 |

| isomer | energy |
|---|---|
| O/C=C1\CN[SiH](O)N1 | 0.0 |
| OCC1=N[SiH2]ONC1 | 65.8 ± 0.6 |
| O/C=C1\CNO[SiH2]N1 | 71.2 ± 0.6 |
| O/C=C1\C[NH2+]O[SiH-]N1 | 117.1 ± 0.6 |

| isomer | energy |
|---|---|
| OCCCNP=S | 0.0 |
| C=CCNP(O)S | 1.5 ± 0.5 |
| OCC1C[NH2+]P1[S-] | 14.0 ± 0.5 |
| OCC1CNP1S | 18.9 ± 0.5 |

| isomer | energy |
|---|---|
| NC(Cl)C(=O)NC[N+](=O)[O-] | 0.0 |
| NC(Cl)C(=O)NCON=O | 0.0 |
| NC(Cl)C(=O)N/C=[N+](\[O-])O | 17.8 ± 0.7 |

| isomer | energy |
|---|---|
| NCC1(N)SCCSC1=O | 0.0 |
| C=CSC(=O)C(N)(S)CN | 14.2 ± 0.7 |
| NCC(N)(C=O)SCC=S | 23.5 ± 0.7 |
| NC/C(N)=C(\O)SCC=S | 28.1 ± 0.7 |
| NCC1(SCCS)NC1=O | 38.7 ± 0.7 |
| NCC(=[NH2+])C(=O)SCC[S-] | 40.2 ± 0.7 |
| N=C(CN)SCCS[C]O | 55.2 ± 0.7 |